Computed reactions and barriers (electronic energies, gas phase; reactants and products apart; closed-shell steps only; machine-learned potential)

C[CH:1](C)C#C/C=[CH:2]/Br>>C[C:1](C)=C=C=C[CH2:2]Br
broken C1–H3; formed C2–H3
ΔE = 5.0 ± 0.6 kcal/mol, activation energy 70.5 ± 0.6 kcal/mol

CC(C)C#C/[CH:1]=[CH:2]/[Br:3]>>CC(C)C#C[C:1]#[CH:2].[BrH:3]
broken C1–H4, C2–Br3; formed Br3–H4
ΔE = 29.2 ± 0.6 kcal/mol, activation energy 75.2 ± 0.6 kcal/mol

CS/[CH:1]=[N:2]/C.[PH3:3]>>CS[CH:1]([NH:2]C)[PH2:3]
broken P3–H4; formed C1–P3, N2–H4
ΔE = -12.1 ± 0.4 kcal/mol, activation energy 38.1 ± 0.4 kcal/mol

COC(=O)C/N=C\c1ccc([NH2:2])[cH:1]c1>>COC(=O)C/N=C\C1=C[CH2:1]C(=[NH:2])C=C1
broken N2–H3; formed C1–H3
ΔE = 28.6 ± 1.0 kcal/mol, activation energy 82.0 ± 1.0 kcal/mol

N#Cc1ccc(C[N:2]=[CH2:1])cc1.[SH2:3]>>N#Cc1ccc(C[NH:2][CH2:1][SH:3])cc1
broken S3–H4; formed C1–S3, N2–H4
ΔE = -17.9 ± 0.8 kcal/mol, activation energy 27.3 ± 0.8 kcal/mol

C=NC[c:1]1cc[c:2](C#N)cc1.[SH2:3]>>C=NC[C@@H:1]1C=C[C@@:2](C#N)([SH:3])C=C1
broken S3–H4; formed C1–H4, C2–S3
ΔE = 20.2 ± 0.8 kcal/mol, activation energy 56.3 ± 0.9 kcal/mol

C=NCc1ccc(C#N)[cH:2][cH:1]1.[SH2:3]>>C=NCC1=CC=C(C#N)[CH2:2][CH:1]1[SH:3]
broken S3–H4; formed C1–S3, C2–H4
ΔE = 9.8 ± 0.8 kcal/mol, activation energy 57.6 ± 0.9 kcal/mol

C=NC[c:1]1ccc(C#N)c[cH:2]1.[SH2:3]>>C=NC[C@@H:1]1C=CC(C#N)=C[C@H:2]1[SH:3]
broken S3–H4; formed C1–H4, C2–S3
ΔE = 13.0 ± 0.8 kcal/mol, activation energy 59.7 ± 0.9 kcal/mol

C=N[CH2:1]S(C)(=O)=[O:2].[CH2:3]=[PH:4]>>C=N[CH:1]=S(C)(=O)[O:2][PH:4][CH3:3]
broken C1–H5; formed O2–P4, H5–C3
ΔE = 5.9 ± 0.6 kcal/mol, activation energy 38.4 ± 0.7 kcal/mol

C=NCS(=O)([CH3:1])=[O:2].[CH2:3]=[PH:4]>>C=NCS(=O)(=[CH2:1])[O:2][PH:4][CH3:3]
broken C1–H5; formed O2–P4, H5–C3
ΔE = 13.1 ± 0.7 kcal/mol, activation energy 41.5 ± 0.6 kcal/mol

C=NC[S:1](C)(=O)=[O:2].[CH2:3]=[PH:4]>>C=NC[S:1](C)=O.[O:2]=[P:4][CH3:3]
broken S1–O2, P4–H5; formed O2–P4, C3–H5
ΔE = -15.7 ± 0.6 kcal/mol, activation energy 53.5 ± 0.6 kcal/mol

C=NCS(=O)([CH3:1])=[O:2].[CH2:3]=[PH:4]>>C=NCS(=O)(=[CH2:1])[O:2][CH2:3][PH2:4]
broken C1–H5; formed O2–C3, H5–P4
ΔE = 34.5 ± 0.7 kcal/mol, activation energy 59.4 ± 0.7 kcal/mol

CC#CC1=CC([O-])=C2[S+:1]3[O:2][C:3]123>>CC#Cc1cc(=O)c(=[S:1])[c:3]1=[O:2]
broken S1–O2, S1–C3
ΔE = -48.4 ± 0.8 kcal/mol, activation energy 16.4 ± 2.1 kcal/mol

CC#CC1=[CH:1]C([O-:2])=C2[S+]3OC213>>CC#C[C-]1C23O[S+]2C3=C2[CH:1]1[O:2]2
formed C1–O2
ΔE = 66.1 ± 0.8 kcal/mol, activation energy 66.4 ± 0.8 kcal/mol

c1ccc(C/[N:2]=[CH:1]/C[NH2:3])cc1>>c1ccc(C[NH:2][CH:1]2C[NH:3]2)cc1
broken N3–H4; formed C1–N3, N2–H4
ΔE = 16.0 ± 0.8 kcal/mol, activation energy 62.5 ± 0.8 kcal/mol

NC/C=N/[CH2:1]c1cccc[cH:2]1>>NC/C=N/[CH:1]=C1\C=CC=C[CH2:2]1
broken C1–H3; formed C2–H3
ΔE = 25.5 ± 0.8 kcal/mol, activation energy 90.3 ± 0.8 kcal/mol

NC/C=N/[CH2:1]c1cccc[cH:2]1>>NC/C=N/[CH:1]=C1/C=CC=C[CH2:2]1
broken C1–H3; formed C2–H3
ΔE = 24.1 ± 0.8 kcal/mol, activation energy 100.3 ± 0.8 kcal/mol

C=NC[c:1]1cc[c:2](C)cc1.[BH3:3]>>C=NC[C@@H:1]1C=C[C@@:2](C)([BH2:3])C=C1
broken B3–H4; formed C1–H4, C2–B3
ΔE = 3.7 ± 0.8 kcal/mol, activation energy 36.6 ± 0.9 kcal/mol